Computed reactions, easiest found (gas phase, no zero-point energy; products apart; from a machine-learned potential)

# CC(C)(O)/N=C1/CN1

| product | reaction energy (kcal/mol) | barrier (kcal/mol) | kind |
|---|---|---|---|
| CC(C)=NC1=NC1.O | +11.6 ± 0.6 | 34.7 ± 0.6 | loss of water |
| CC(C)=O.N=C1CN1 | +10.9 ± 0.6 | 46.8 ± 0.6 | loss of acetone |
| C=[NH+]/[C-]=N\C(C)(C)O | +33.9 ± 0.6 | 47.8 ± 2.1 | ring opening |
| CN=C=NC(C)(C)O | -23.9 ± 0.6 | 51.0 ± 0.6 |  |

# CNC(F)CSC

| product | reaction energy (kcal/mol) | barrier (kcal/mol) | kind |
|---|---|---|---|
| C/N=C/CSC.F | +12.0 ± 0.5 | 38.9 ± 0.5 | loss of hydrogen fluoride |
| CN/C=C/SC.F | +15.1 ± 0.5 | 41.8 ± 0.5 | loss of hydrogen fluoride |
| C/N=C\CSC.F | +16.2 ± 0.5 | 42.8 ± 0.5 | loss of hydrogen fluoride |
| C[NH2+]C(F)[CH-]SC | +53.3 ± 0.5 | 68.4 ± 0.5 | [1,3] hydrogen shift |
| CNCC(F)SC | +7.2 ± 0.5 | 90.1 ± 0.5 |  |
| CN1CC1F.CS | +40.1 ± 0.5 | 96.5 ± 2.1 | loss of methanethiol |
| CF.CSCC=N | +21.6 ± 0.5 | 97.4 ± 0.6 | loss of fluoromethane |